Lowest calculated barriers found (electronic energies, gas phase; reactants and products apart; closed-shell steps only)

CCOCC1(CC)C=CC1

| product | barrier (kJ/mol) | reaction energy (kJ/mol) | kind |
|---|---|---|---|
| C=C/C=C(/CC)COCC | 151 ± 2 | -41 ± 2 | ring opening |
| C=C/C=C(\CC)COCC | 162 ± 2 | -43 ± 2 | ring opening |

C#CC(=C)C#N.C=CC(O)(O)F

| product | barrier (kJ/mol) | reaction energy (kJ/mol) | kind |
|---|---|---|---|
| N#CC1=C=CCC(C(O)(O)F)C1 | 103 ± 4 | -103 ± 4 | [4+2] cycloaddition |
| C#CC(C#N)(CO)C/C=C(/O)F | 246 ± 4 | -40 ± 4 |  |

Cc1cc(O)c(CO)cc1C

| product | barrier (kJ/mol) | reaction energy (kJ/mol) | kind |
|---|---|---|---|
| CC1=C(C)CC(=O)C(CO)=C1 | 317 ± 2 | +77 ± 2 | [1,3] hydrogen shift |
| C=O.Cc1ccc(O)cc1C | 364 ± 2 | +98 ± 2 | loss of formaldehyde |